Computed activation energies (electronic energies, gas phase; relative to separate molecules; closed-shell steps only)

Reactions of C=C[C@@H](C=O)[C@@](O)(CO)CS
- C/C=C/C=O.O=C(CO)CS: barrier 45.6 ± 0.8 kcal/mol
- C[C@@H]1OC[C@@](O)(CS)[C@@H]1C=O: barrier 59.1 ± 0.8 kcal/mol
- C=C/C(=C\O)C(O)(CO)CS: barrier 72.9 ± 0.8 kcal/mol  ([1,3] hydrogen shift)
- C=C/C(C=O)=C(/O)CO.CS: barrier 85.5 ± 0.8 kcal/mol  (loss of methanethiol)
- C=CC(C=O)C(=O)CO.CS: barrier 91.2 ± 0.8 kcal/mol  (loss of methanethiol)
Reactions of C[C@@H]1C[C@@H]2N=C[C@H]1CO2
- C=O.CC1C=CN=CC1: barrier 44.4 ± 0.6 kcal/mol  (retro-[4+2] cycloaddition)
- C1=CN=COC1.C=CC: barrier 55.3 ± 0.6 kcal/mol  (retro-[4+2] cycloaddition)
- C[C@@H]1CC=NC[C@H]1C=O: barrier 65.8 ± 0.6 kcal/mol
- C[C@@H]1C=CN=C[C@H]1CO: barrier 68.5 ± 0.6 kcal/mol
Reactions of C=C1C2=NC12.SC1(Cl)CNC1
- C=C1C=N[C@@]12CNC[C@@]2(S)Cl: barrier 37.7 ± 1.0 kcal/mol
- [C-]#[N+]/C=C/CSC1(Cl)CNC1: barrier 46.4 ± 0.8 kcal/mol
Reactions of CC(=O)[SiH2]N.CC1C[Si]1(C)C
- CC(=O)[SiH2]C(C)C[Si](C)(C)N: barrier 15.6 ± 0.8 kcal/mol
Reactions of C=[O+]CCC#N
- C/[O+]=C/CC#N: barrier 59.2 ± 0.4 kcal/mol
- N=C1C=[O+]CC1: barrier 60.8 ± 0.4 kcal/mol
- C1=[N+]=COCC1: barrier 66.8 ± 0.4 kcal/mol
- C=CC#[NH+].C=O: barrier 79.6 ± 0.4 kcal/mol  (loss of formaldehyde)
Reactions of N=C1CC[C@@H]1[C@H](O)S
- N=C1CCC1C=S.O: barrier 37.8 ± 0.6 kcal/mol  (loss of water)
- N=C1CC/C1=C\S.O: barrier 67.8 ± 0.6 kcal/mol  (loss of water)
- CC[C@@H](C#N)[C@H](O)S: barrier 87.5 ± 0.6 kcal/mol
Reactions of C/C=N\OCBr.CC1=NC1(C)F
- C=C1N([C@@H](C)NOCBr)[C@]1(C)F: barrier 37.5 ± 0.8 kcal/mol  (addition)
Reactions of C[C@H](C=C=O)[C@@H](C)N
- C[C@@H]1C=C(O)N[C@@H]1C: barrier 34.6 ± 0.6 kcal/mol
- C[C@@H]1[C@H](C=O)[C@]1(C)N: barrier 40.5 ± 0.6 kcal/mol
- C[C@@H]1CC(=O)N[C@@H]1C: barrier 46.7 ± 0.6 kcal/mol
- C[C@@H]1CC(=O)C[C@H]1N: barrier 68.6 ± 0.6 kcal/mol
- C/C=C(/C)C=C=O.N: barrier 72.6 ± 0.6 kcal/mol  (loss of ammonia)
- C#CO.C/C=C(/C)N: barrier 75.5 ± 0.6 kcal/mol
- CC=N.CCC=C=O: barrier 100.3 ± 0.6 kcal/mol